Calculated start, saddle point and product (gas phase, no zero-point energy; from a machine-learned potential, ±0.6 kcal/mol)

BrC12CC1=N2 → [C-]#[N+]C(=C)Br

Reactant (Å):
Br 1.98 -1.28 0.29
C 0.80 0.20 0.17
C -0.43 0.12 -0.60
C -0.74 0.29 0.95
N 0.37 0.84 1.35
H -0.75 1.03 -1.07
H -0.68 -0.79 -1.12

Transition state (Å), 1.4 kcal/mol above it:
Br 1.95 -1.29 0.31
C 0.74 0.15 0.17
C -0.38 0.10 -0.67
C -0.75 0.34 1.09
N 0.39 0.88 1.33
H -0.80 1.03 -1.00
H -0.59 -0.79 -1.26

Product (Å), at -45.0 kcal/mol:
Br 1.75 -1.31 0.55
C 0.33 -0.15 0.16
C -0.02 0.18 -1.08
C -0.86 0.74 2.24
N -0.33 0.34 1.27
H -0.85 0.85 -1.25
H 0.52 -0.22 -1.92

Changing bonds at start, saddle and product (Å; atoms numbered as listed): C2-C4 1.74, 1.76, 2.55; C3-C4 1.59, 1.82, 3.47


C=C(C)C(=C=N)CCC → CCCC1=C(C)CC1=N (ring closure (ring of 4))

Reactant (Å):
C -1.21 0.14 -2.47
C -1.14 0.18 -1.13
C -2.17 -0.47 -0.27
C -0.04 0.90 -0.43
C 0.47 1.99 -0.96
N 1.04 2.93 -1.52
C 0.50 0.38 0.88
C 1.25 -0.94 0.72
C 1.75 -1.49 2.05
H -2.03 -0.35 -2.96
H -0.44 0.59 -3.09
H -1.73 -1.24 0.37
H -2.65 0.26 0.39
H -2.94 -0.94 -0.88
H 0.66 3.84 -1.30
H 1.16 1.12 1.32
H -0.33 0.24 1.59
H 0.59 -1.68 0.24
H 2.08 -0.79 0.04
H 2.28 -2.43 1.92
H 2.43 -0.78 2.53
H 0.92 -1.66 2.74

Transition state (Å), 32.1 kcal/mol above it:
C -1.02 0.24 -2.47
C -1.19 -0.01 -1.09
C -2.36 -0.69 -0.46
C -0.16 0.67 -0.43
C 0.16 1.61 -1.39
N 0.55 2.72 -1.81
C 0.48 0.41 0.90
C 1.37 -0.83 0.91
C 1.96 -1.10 2.28
H -1.87 0.33 -3.14
H -0.08 -0.04 -2.94
H -2.12 -1.74 -0.26
H -2.65 -0.23 0.48
H -3.21 -0.69 -1.14
H 0.55 3.45 -1.11
H 1.05 1.29 1.21
H -0.32 0.28 1.64
H 0.78 -1.69 0.57
H 2.16 -0.70 0.17
H 2.60 -1.99 2.27
H 2.57 -0.26 2.61
H 1.18 -1.26 3.02

Product (Å), at -7.0 kcal/mol:
C -0.93 0.29 -2.50
C -1.35 -0.20 -1.11
C -2.50 -1.03 -0.69
C -0.31 0.38 -0.46
C 0.22 0.94 -1.73
N 1.18 1.66 -2.13
C 0.17 0.44 0.94
C 1.44 -0.37 1.15
C 1.94 -0.30 2.59
H -1.61 0.98 -2.99
H -0.63 -0.49 -3.20
H -2.46 -2.01 -1.17
H -2.51 -1.17 0.39
H -3.44 -0.57 -0.99
H 1.77 1.94 -1.35
H 0.35 1.48 1.22
H -0.62 0.07 1.61
H 1.25 -1.41 0.88
H 2.22 -0.02 0.47
H 2.85 -0.89 2.72
H 2.18 0.73 2.87
H 1.19 -0.67 3.28

Bond lengths, start to saddle to product (Å; atoms in order): C1-C5 2.92, 2.11, 1.53


CC(O)(O)C1NO1 → CC(O)(O)NC=O

Reactant (Å):
C 1.50 -0.58 -0.05
C 0.07 -0.19 -0.31
O -0.58 -1.32 -0.84
O -0.03 0.90 -1.20
C -0.65 0.22 0.97
N -1.03 1.57 1.21
O -2.01 0.48 0.81
H 2.05 0.26 0.36
H 1.55 -1.42 0.65
H 1.97 -0.89 -0.98
H -1.52 -1.10 -0.89
H 0.26 0.59 -2.06
H -0.38 -0.36 1.84
H -0.90 2.06 0.33

Transition state (Å), 36.1 kcal/mol above it:
C 1.49 -0.51 0.01
C 0.06 -0.20 -0.35
O -0.55 -1.35 -0.83
O -0.05 0.86 -1.28
C -0.79 0.27 0.88
N -0.49 1.60 1.26
O -2.13 0.20 0.63
H 1.97 0.38 0.40
H 1.53 -1.31 0.74
H 2.02 -0.84 -0.89
H -1.49 -1.16 -0.88
H 0.28 0.52 -2.12
H -0.59 -0.44 1.70
H -0.95 2.18 0.55

Product (Å), at -63.2 kcal/mol:
C 1.45 -0.12 0.28
C 0.19 0.05 -0.54
O -0.12 -1.21 -1.05
O 0.35 0.99 -1.56
C -1.51 -0.08 1.25
N -0.92 0.58 0.21
O -2.33 0.42 1.99
H 1.74 0.84 0.71
H 1.28 -0.84 1.08
H 2.26 -0.50 -0.35
H -0.93 -1.12 -1.57
H 1.14 0.75 -2.06
H -1.17 -1.12 1.34
H -1.11 1.56 0.11

Bond lengths, start to saddle to product (Å; atoms in order): C2-C5 1.52, 1.56, 2.47; N6-O7 1.51, 2.25, 2.27; C2-N6 2.58, 2.47, 1.44